Calculated relative energies of isomers, eV (gas phase, electronic energies; best shapes found; machine-learned potential)

isomer,energy
CC1(O)CCOB1O,0.00
CCOB(O)C(C)=O,0.07 ± 0.02
C=CC(C)(O)B(O)O,0.10 ± 0.02
CC(O)(BO)CC=O,1.82 ± 0.02

isomer,energy
C=Nc1ccco1,0.00
C=C=C(C=O)N=C,1.48 ± 0.02
CN=C=C=CC=O,1.68 ± 0.02
C=NC#CCC=O,1.69 ± 0.02
C=C=C=NCC=O,1.90 ± 0.02
C=[N+]=C=C/C=C/[O-],1.91 ± 0.02
C=NC1=C=CCO1,2.78 ± 0.02

isomer,energy
NOc1cncnc1,0.00
N=C1C=C(ON)C=N1,0.84 ± 0.03
C=C(/C=N\C#N)ON,1.28 ± 0.03
NOC1=CN=C=NC1,2.81 ± 0.03
NO[C@H]1C=NC2=N[C@H]21,3.62 ± 0.03

isomer,energy
CC[C@]1(C)CC(ON)=N[C@@H]1S,0.00
CC[C@]1(C)C=C(ON)N[C@@H]1S,0.58 ± 0.03
CC[C@]1(C)CC(ON)=[NH+][C@@H]1[S-],0.86 ± 0.03
CC[C@]1(C)C=C(ON)[NH2+][C@@H]1[S-],1.62 ± 0.03

isomer,energy
CCC1CCSC1=O,0.00
CCC1=C(O)SCC1,0.85 ± 0.02
CCC(=C=O)CCS,1.42 ± 0.02
O=CC1(CCS)CC1,1.49 ± 0.02

isomer,energy
CC1=CC[C@H](C)C[C@@H]1C,0.00
C=C(C)CC/C(C)=C\C,0.93 ± 0.02
C=CC[C@H](C)[C@@H](C)C=C,1.17 ± 0.02